Easiest computed reactions found for c1ccc(CC2CN2)cc1, by partner (gas phase, electronic energies; relative to separate molecules; closed-shell steps only; ±0.04 eV)

| partner | products | barrier (eV) | reaction energy (eV) |
|---|---|---|---|
| borane | [BH3-]C/[NH+]=C/Cc1ccccc1 | 0.84 | -0.85 |
| hydroxyborane | OB[C@H]1C=CC(C[C@H]2CN2)=CC1 | 1.65 | +0.14 |
| hydrogen bromide | Br[C@H]1CC=CC=C1C[C@@H]1CN1 | 1.87 | +0.50 |
| nitric acid | ON1O[C@H]2C=CC=C(C[C@H]3CN3)[C@H]2O1 | 1.86 | +1.01 |
| cyclopentadiene | C1=C[C@H]2[C@@H](C=C1C[C@@H]1CN1)[C@H]1C=C[C@@H]2C1 | 1.53 | +0.23 |
| hydrogen fluoride | NCC(F)Cc1ccccc1 | 1.88 | -1.08 |